Lowest calculated barriers found (gas phase, no zero-point energy; products apart; from a machine-learned potential, ±0.5 kcal/mol)

Reactions of OC1C=C(CCl)C1

| product | barrier (kcal/mol) | reaction energy (kcal/mol) | kind |
|---|---|---|---|
| C=C(/C=C/O)CCl | 27.3 | -11.5 | ring opening |
| C=C1C=C(O)C1.Cl | 56.2 | 11.8 | loss of hydrogen chloride |
| OC1(CCl)C=CC1 | 72.5 | 0.1 | [1,3] shift of a group |
| C=C(CCl)CC=O | 74.5 | -16.6 |  |
| C/C(=C\C=O)CCl | 76.8 | -19.4 |  |
| Cl/C=C1/C=CC1.O | 77.7 | 14.0 | loss of water |
| ClC[C@@H]1C[C@H]2O[C@@H]12 | 78.2 | 12.2 |  |